Isomers, calculated energies in kcal/mol (gas phase, electronic energies; best shapes found; from a machine-learned potential)

isomer,energy
CC(=N)/C(S)=N/C1CCC1,0.0
CC(=N)C(S)N=C1CCC1,5.5 ± 0.7
CC(=N)C(S)NC1=CCC1,10.1 ± 0.7
CC(=N)C([S-])[NH+]=C1CCC1,20.2 ± 0.7

isomer,energy
CCc1cc(O)cn1C,0.0
C/C=C1\CC(=O)CN1C,6.1 ± 0.6
C/C=C1\C=C(O)CN1C,14.3 ± 0.6
C/C=C(\C=C=O)N(C)C,28.8 ± 0.6
C=[N+]1CC(O)=C[C-]1CC,44.1 ± 0.6
CC=C=CC1(O)CN1C,57.3 ± 0.6

isomer,energy
C#CC1=CN=CC1=C,0.0
C#C/N=C\C(=C)C#C,43.5 ± 0.6
C#CC1=CN=C=CC1,43.6 ± 0.6
C#CC1=CC=C2NC12,55.7 ± 0.6
C#CC1=CC[C]N=C1,57.7 ± 2.1
C#CC1C=C[C]N=C1,59.6 ± 0.6
C#CC1C=NC#CC1,71.8 ± 0.6

isomer,energy
C=CN(C=S)CC(C)(C)C,0.0
C/C=N/CC(C)(C)CC=S,8.2 ± 0.7
C=CNCC(C)(C)CC=S,13.4 ± 0.7
C/C=[NH+]/CC(C)(C)/C=C/[S-],39.3 ± 0.7
CC1(CC=S)CC[CH-][NH2+]C1,59.0 ± 0.7
[CH-]=C[NH2+]CC(C)(C)CC=S,81.5 ± 0.7